Calculated relative energies of isomers, kcal/mol (gas phase, no zero-point energy; best shapes found; from a machine-learned potential, ±0.6 kcal/mol)

FC1=NCOC(F)C1 < O=C/N=C(/F)CCF < FC1=CC(F)OCN1 < C=NC(F)(F)CC=O < O=CC/C(F)=N\CF < OC/N=C(F)\C=C\F < OC/N=C(F)\C=C/F
0.0, 6.1, 7.5, 11.6, 13.1, 22.7, 25.2

C[C@@H]1/C(=C\S)OC[C@@H]1F < C[C@H]1[C@@H](F)CO[C@]12CS2 < CC(=C=CS)C(F)CO < C[C@H]1[C@@H](F)CO[C@@H]1[C]S
0.0, 1.9, 23.5, 44.7

CCC(N)(N)C=N < CC/C(=C/N)NN < C/C=C(/CN)NN < CCC1(CN)NN1 < CC/C(CN)=[NH+]/[NH-]
0.0, 27.8, 29.2, 30.2, 40.2

C[C@@H]1C[C@@H]2CC[C@H]1C2 < C[C@@H]1C=CCC[C@H]1C < C=CCCC(C)C=C
0.0, 5.6, 29.3